Calculated relative energies of isomers, kcal/mol (gas phase, no zero-point energy; best shapes found; from a machine-learned potential, ±0.5 kcal/mol)

| isomer | energy |
|---|---|
| [O-]C1=P[NH+]=CC1 | 0 |
| C=CNP=C=O | 8 |
| O=C1CC2NP12 | 10 |
| [O-]C1=CC2[NH2+]P12 | 43 |